Calculated reaction path (gas phase, electronic energies; from a machine-learned potential, ±2 kJ/mol)

CN(C)CC=C=O.[NH4+] → CN(C)CCC#[O+].N (hydrogen transfer between molecules)

Reactant (Å):
C 0.848 0.212 0.034
C -0.689 0.161 -0.197
C 1.318 0.771 1.149
O 1.715 1.346 2.064
N -1.384 -0.940 0.398
C -1.368 -0.904 1.848
C -0.970 -2.231 -0.121
H 1.457 -0.604 -0.340
H -1.127 1.090 0.173
H -0.850 0.121 -1.276
H -1.738 0.058 2.198
H -0.366 -1.075 2.269
H -2.025 -1.681 2.231
H -1.637 -2.998 0.265
H -1.045 -2.232 -1.207
H 0.056 -2.502 0.167
N 1.571 2.286 -1.920
H 0.963 3.098 -1.839
H 1.439 1.861 -2.835
H 1.340 1.571 -1.153
H 2.539 2.585 -1.828

Transition state (Å), 14 kJ/mol above it:
C 0.869 0.318 -0.039
C -0.701 0.215 -0.228
C 1.291 0.783 1.169
O 1.649 1.286 2.125
N -1.346 -0.893 0.387
C -1.319 -0.848 1.834
C -0.943 -2.183 -0.140
H 1.425 -0.576 -0.322
H -1.141 1.143 0.134
H -0.850 0.163 -1.306
H -1.691 0.113 2.184
H -0.310 -1.014 2.246
H -1.963 -1.628 2.231
H -1.611 -2.948 0.249
H -1.024 -2.182 -1.225
H 0.082 -2.462 0.143
N 1.533 2.172 -1.906
H 0.941 2.994 -1.856
H 1.407 1.757 -2.825
H 1.251 1.298 -0.938
H 2.497 2.480 -1.839

Product (Å), at -4 kJ/mol:
C 0.859 0.313 -0.013
C -0.749 0.187 -0.168
C 1.244 0.813 1.236
O 1.521 1.282 2.220
N -1.345 -0.928 0.448
C -1.297 -0.904 1.894
C -0.969 -2.212 -0.115
H 1.359 -0.643 -0.175
H -1.181 1.115 0.202
H -0.878 0.145 -1.248
H -1.668 0.051 2.265
H -0.280 -1.075 2.285
H -1.928 -1.693 2.294
H -1.635 -2.978 0.272
H -1.070 -2.183 -1.197
H 0.060 -2.506 0.140
N 1.628 2.346 -2.154
H 1.061 3.186 -2.151
H 1.511 1.940 -3.076
H 1.217 1.074 -0.763
H 2.590 2.662 -2.115

Changing bonds at start, saddle and product (Å; atoms numbered as listed): N17–H20 1.07, 1.33, 1.93; C1–H20 1.87, 1.38, 1.13


CC(=O)NCC(Cl)=C=O → C=C(Cl)C(=O)OC(C)=N ([3,3] sigmatropic shift)

Reactant (Å):
C -0.351 0.365 -1.924
C -1.028 0.813 -0.667
C 0.800 0.859 -2.339
O 1.792 1.313 -2.729
Cl -0.970 -1.023 -2.761
N -0.761 -0.044 0.470
C 0.483 -0.021 1.030
C 0.755 -1.063 2.083
O 1.312 0.804 0.691
H -0.689 1.817 -0.420
H -2.104 0.840 -0.830
H -1.351 -0.840 0.630
H 1.516 -1.744 1.704
H -0.131 -1.631 2.357
H 1.158 -0.570 2.964

Transition state (Å), 124 kJ/mol above it:
C -0.535 0.559 -1.804
C -1.457 0.769 -0.787
C 0.837 0.600 -1.494
O 1.846 0.506 -2.116
Cl -0.998 -0.224 -3.278
N -0.912 -0.356 0.629
C 0.347 -0.161 0.790
C 1.184 -0.788 1.853
O 1.029 0.669 0.007
H -1.310 1.616 -0.133
H -2.490 0.514 -0.976
H -1.341 -1.037 1.243
H 1.950 -1.400 1.382
H 0.588 -1.392 2.532
H 1.689 -0.000 2.409

Product (Å), at 5 kJ/mol:
C -0.782 0.645 -1.920
C -1.489 1.486 -1.165
C 0.398 -0.104 -1.422
O 1.041 -0.881 -2.052
Cl -1.192 0.332 -3.559
N -0.316 -1.606 0.607
C 0.486 -0.663 0.852
C 1.230 -0.330 2.103
O 0.756 0.260 -0.124
H -1.194 1.656 -0.141
H -2.350 2.000 -1.561
H -0.425 -2.202 1.419
H 2.299 -0.426 1.924
H 0.935 -0.995 2.910
H 1.033 0.702 2.390

Changing bonds at start, saddle and product (Å; atoms numbered as listed): C2–N6 1.45, 1.89, 3.75; C3–O9 3.07, 1.51, 1.40